CC(C)(C)C1CN1 with 5 partners: lowest computed barriers found (gas phase, no zero-point energy; reactants and products apart; closed-shell steps only; machine-learned potential)

| partner | products | barrier (kcal/mol) | reaction energy (kcal/mol) |
|---|---|---|---|
| dimethylborane | CB(C)CC(C)(C)C1CN1.[H][H] | 33.0 ± 0.7 | 5.8 ± 0.7 |
| phosphaethene | CPN1CC1C(C)(C)C | 26.0 ± 0.6 | -33.7 ± 0.6 |
| formic acid | CC(C)(C)C1CN1C(O)O | 33.4 ± 0.7 | -3.6 ± 0.7 |
| ethanol | C[C@H](N[C@@H](C)O)C(C)(C)C | 74.1 ± 2.1 | -34.8 ± 0.7 |
| hydrogen chloride | CC(C)(C)C(N)CCl | 29.3 ± 0.6 | -28.8 ± 0.6 |